Computed barriers and reaction energies (gas phase, no zero-point energy; closed-shell steps only)

O=C(C[c:3]1ccnc[cH:4]1)C(=[O:1])[OH:2]>>O=C1C[C:3]2(C=CN=C[CH2:4]2)[O:1]C1=[O:2]
broken O2–H5; formed O1–C3, C4–H5
Ea = 262 ± 4 kJ/mol, energy change 112 ± 4 kJ/mol

O=C(O)C([CH2:1]c1ccncc1)=[O:2]>>O=C(O)/C(=[CH:1]/c1ccncc1)[OH:2]
broken C1–H3; formed O2–H3
Ea = 299 ± 4 kJ/mol, energy change -14 ± 4 kJ/mol

O=C(O)C([CH2:1][c:3]1ccnc[cH:4]1)=[O:2]>>O=C(O)C1=[CH:1][C@H:3]2C=CN=C[C@H:4]2[O:2]1
broken C1–H5; formed O2–C4, C3–H5
Ea = 327 ± 9 kJ/mol, energy change 135 ± 4 kJ/mol

O=C(C[c:3]1ccnc[cH:4]1)C(=[O:1])[OH:2]>>O=C1C[C@H:3]2C=CN=C[C@@H:4]2[O:1]C1=[O:2]
broken O2–H5; formed O1–C4, C3–H5
Ea = 356 ± 4 kJ/mol, energy change 133 ± 4 kJ/mol